Calculated reaction energies (gas phase, electronic energies; products apart, ions in contact; closed-shell steps only; from a machine-learned potential, ±0.02 eV)

Reactant: CC(N)NC=O
Product: CC=N.N=CO
Reaction energy: 1.26 eV

Reactant: CC(N)NC=O
Product: CC([NH3+])/N=C\[O-]
Reaction energy: 1.65 eV

Reactant: CC(N)NC=O
Product: CC(N)/N=C/O
Reaction energy: 0.52 eV

Reactant: CC(N)NC=O
Product: CC=N.NC=O
Reaction energy: 0.79 eV

Reactant: CC(N)NC=O
Product: C.N/C=N/C=O
Reaction energy: 0.69 eV

Reactant: C#CC1C=C(C)N(C)C1=S
Product: C#CC1=CC(C)=[N+](C)C1[S-]
Reaction energy: 0.90 eV

Reactant: C#CC1C=C(C)N(C)C1=S
Product: Cc1cc2ccsc2n1C
Reaction energy: -1.79 eV

Reactant: C#CC1C=C(C)N(C)C1=S
Product: C#CC1C=C([S-])[N+](C)=C1C
Reaction energy: 0.99 eV

Reactant: C#CC1C=C(C)N(C)C1=S
Product: C=C1[C@@H]2C(=C)N(C)C(=S)[C@H]12
Reaction energy: -0.03 eV

Reactant: CC(S)(NO)NCCP
Product: CC([S-])(NCCP)[NH2+]O
Reaction energy: 0.46 eV

Reactant: CC(S)(NO)NCCP
Product: CC([S-])(NO)[NH2+]CCP
Reaction energy: 0.33 eV

Reactant: CC(S)(NO)NCCP
Product: C/C(NO)=[NH+]\CCP.[SH-]
Reaction energy: 0.41 eV

Reactant: CC(S)(NO)NCCP
Product: C.ONC(=S)NCCP
Reaction energy: -0.31 eV

Reactant: CC/C(=N\C)C(C)N
Product: C=C/C(CC)=N/C.N
Reaction energy: 0.65 eV

Reactant: CC/C(=N\C)C(C)N
Product: C[C@@H](N)[C@H]1[C@H](C)N1C
Reaction energy: 0.69 eV

Reactant: CC/C(=N\C)C(C)N
Product: C.C=NC(=C)C(C)N
Reaction energy: 0.89 eV

Reactant: CC/C(=N\C)C(C)N
Product: CC.CC=N.[C-]#[N+]C
Reaction energy: 1.72 eV

Reactant: N=C(Cl)N1N=C1N=C=C=O
Product: N#CCl.O=C=C=NC1=NN1
Reaction energy: 0.83 eV

Reactant: N=C(Cl)N1N=C1N=C=C=O
Product: Cl.N#CN1N=C1N=C=C=O
Reaction energy: 0.55 eV

Reactant: CN1CNC1(C)F
Product: CC1=NCN1C.F
Reaction energy: 0.53 eV

Reactant: CN1CNC1(C)F
Product: C/N=C(\C)NCF
Reaction energy: -0.58 eV

Reactant: CN1CNC1(C)F
Product: C=N/C(C)=N/C.F
Reaction energy: 0.35 eV

Reactant: CN1CNC1(C)F
Product: C=NC.CC(=N)F
Reaction energy: 0.25 eV

Reactant: CN1CNC1(C)F
Product: C=C(F)NCNC
Reaction energy: 0.09 eV